Calculated reactions, lowest barriers found (gas phase, electronic energies; reactants and products apart; closed-shell steps only; from a machine-learned potential)

{
  "reactant": "N=NC1(C=O)CON=C1Cl",
  "reactions_kcal_mol": [
    {
      "product": "N#N.O=CC1=C(Cl)NOC1",
      "barrier": 10.9,
      "reaction_energy": -48.3,
      "error": 0.7,
      "type": "loss of nitrogen"
    },
    {
      "product": "O=CN/N=C1\\CON=C1Cl",
      "barrier": 40.0,
      "reaction_energy": -22.0,
      "error": 0.7,
      "type": "[1,3] shift of a group"
    }
  ]
}
{
  "reactant": "CC1(C)N=C(CN)OC1(O)Cl",
  "reactions_kcal_mol": [
    {
      "product": "CC1(C)N=C(CN)OC1=O.Cl",
      "barrier": 26.6,
      "reaction_energy": -3.4,
      "error": 0.8,
      "type": "loss of hydrogen chloride"
    },
    {
      "product": "CC(C)(NC(=O)CN)C(=O)Cl",
      "barrier": 43.5,
      "reaction_energy": -13.4,
      "error": 0.8
    },
    {
      "product": "CC(C)(/N=C(\\O)CN)C(=O)Cl",
      "barrier": 47.9,
      "reaction_energy": 4.8,
      "error": 0.8
    }
  ]
}
{
  "reactant": "CCC(C)/C(C)=C(\\S)Cl",
  "reactions_kcal_mol": [
    {
      "product": "CC[C@H](C)[C@H](C)C(=S)Cl",
      "barrier": 49.4,
      "reaction_energy": -2.3,
      "error": 0.6
    },
    {
      "product": "CCC(C)C(C)=C=S.Cl",
      "barrier": 50.6,
      "reaction_energy": 16.5,
      "error": 0.6,
      "type": "loss of hydrogen chloride"
    },
    {
      "product": "C/C=C(\\C)C(S)Cl.C=C",
      "barrier": 60.7,
      "reaction_energy": 27.5,
      "error": 0.6,
      "type": "loss of ethylene"
    },
    {
      "product": "C/C=C(\\C)C(=S)Cl.CC",
      "barrier": 61.6,
      "reaction_energy": 14.4,
      "error": 0.6,
      "type": "loss of ethane"
    },
    {
      "product": "C.CC/C=C(\\C)C(=S)Cl",
      "barrier": 62.4,
      "reaction_energy": 12.4,
      "error": 0.6,
      "type": "loss of methane"
    },
    {
      "product": "C/C=C(/C)C(=S)Cl.CC",
      "barrier": 71.3,
      "reaction_energy": 17.6,
      "error": 0.7,
      "type": "loss of ethane"
    }
  ]
}
{
  "reactant": "C/C(Cl)=C/[SiH3].CCSOCl",
  "reactions_kcal_mol": [
    {
      "product": "CCSO[SiH2]/C=C(/C)Cl.Cl",
      "barrier": 9.5,
      "reaction_energy": -77.7,
      "error": 2.1
    }
  ]
}
{
  "reactant": "C[C@H]1[C@H](N)[C@H]1N(C)N",
  "reactions_kcal_mol": [
    {
      "product": "CC(C=N)CN(C)N",
      "barrier": 54.3,
      "reaction_energy": -11.1,
      "error": 0.6
    },
    {
      "product": "CCC(C=N)N(C)N",
      "barrier": 62.9,
      "reaction_energy": -9.9,
      "error": 2.1
    },
    {
      "product": "C/C(=C\\N)CN(C)N",
      "barrier": 70.7,
      "reaction_energy": -8.6,
      "error": 0.6
    },
    {
      "product": "C[C@H](N)[C@H]1[C@H](N)N1C",
      "barrier": 87.0,
      "reaction_energy": -19.1,
      "error": 2.1
    }
  ]
}
{
  "reactant": "O=C1C[C@H]2C(=S)[C@H]2O1",
  "reactions_kcal_mol": [
    {
      "product": "O=C1CC=C2SC2O1",
      "barrier": 16.5,
      "reaction_energy": -1.4,
      "error": 0.6,
      "type": "[1,3] shift of a group"
    },
    {
      "product": "O=CC1=CCC(=O)S1",
      "barrier": 51.2,
      "reaction_energy": -32.8,
      "error": 0.6
    },
    {
      "product": "O=C1CC2C=C2SO1",
      "barrier": 63.6,
      "reaction_energy": 31.3,
      "error": 0.6,
      "type": "[3,3] sigmatropic shift"
    },
    {
      "product": "O=CC1CC(=O)C1=S",
      "barrier": 64.0,
      "reaction_energy": -0.9,
      "error": 2.1
    }
  ]
}
{
  "reactant": "C=C=C(N)CC(N)CO",
  "reactions_kcal_mol": [
    {
      "product": "C=C[C@]1(N)C[C@@H](N)CO1",
      "barrier": 40.5,
      "reaction_energy": -21.4,
      "error": 0.6
    },
    {
      "product": "C=CC(=C)N.N=CCO",
      "barrier": 42.3,
      "reaction_energy": 3.9,
      "error": 0.7
    },
    {
      "product": "C=CC(=N)CC(N)CO",
      "barrier": 52.7,
      "reaction_energy": -15.8,
      "error": 0.6,
      "type": "[1,3] hydrogen shift"
    },
    {
      "product": "C=C=C(N)CC(=C)N.O",
      "barrier": 77.7,
      "reaction_energy": 6.5,
      "error": 0.7,
      "type": "loss of water"
    }
  ]
}
{
  "reactant": "CCC(S)CN.ClC1=N[C]CC1",
  "reactions_kcal_mol": [
    {
      "product": "CC[C@H](CN)S[C@@H]1CCC(Cl)=N1",
      "barrier": -3.2,
      "reaction_energy": -86.4,
      "error": 2.2,
      "type": "addition"
    }
  ]
}
{
  "reactant": "C[C@H]1N[C@H]1C=S.Cc1nc(P)co1",
  "reactions_kcal_mol": [
    {
      "product": "C[C@H]1N[C@H]1[C@@H]1S[C@]2(C)N=C(P)[C@H]1O2",
      "barrier": 13.8,
      "reaction_energy": -13.3,
      "error": 0.9,
      "type": "[4+2] cycloaddition"
    },
    {
      "product": "Cc1nc(PSC[C@@H]2N[C@@H]2C)co1",
      "barrier": 48.5,
      "reaction_energy": -33.7,
      "error": 0.9,
      "type": "addition"
    }
  ]
}
{
  "reactant": "CCCOSCO",
  "reactions_kcal_mol": [
    {
      "product": "CCCO.OC=S",
      "barrier": 57.3,
      "reaction_energy": -6.7,
      "error": 0.5
    },
    {
      "product": "C=O.CCCOS",
      "barrier": 57.7,
      "reaction_energy": 22.1,
      "error": 0.5,
      "type": "loss of formaldehyde"
    }
  ]
}
{
  "reactant": "C=C(C)N1COC(=O)C1=O",
  "reactions_kcal_mol": [
    {
      "product": "C=C(C)N(C=O)C(=O)C=O",
      "barrier": 81.3,
      "reaction_energy": 14.4,
      "error": 0.7
    },
    {
      "product": "C=C(C)/N=C/OC(=O)C=O",
      "barrier": 88.4,
      "reaction_energy": 30.6,
      "error": 0.7
    },
    {
      "product": "C=C(C)[n+]1coc(O)c1[O-]",
      "barrier": 105.7,
      "reaction_energy": 41.1,
      "error": 0.7,
      "type": "[1,4] hydrogen shift"
    },
    {
      "product": "C=C(C)[n+]1coc([O-])c1O",
      "barrier": 108.6,
      "reaction_energy": 37.5,
      "error": 0.8,
      "type": "[1,4] hydrogen shift"
    }
  ]
}
{
  "reactant": "O=C1CC(O)N=C=N1",
  "reactions_kcal_mol": [
    {
      "product": "C=CO.N#CN=C=O",
      "barrier": 10.3,
      "reaction_energy": -2.2,
      "error": 0.6,
      "type": "retro-[4+2] cycloaddition"
    },
    {
      "product": "N#CNC(=O)CC=O",
      "barrier": 17.1,
      "reaction_energy": -29.3,
      "error": 0.6
    },
    {
      "product": "N#CNC(=O)/C=C\\O",
      "barrier": 53.0,
      "reaction_energy": -31.9,
      "error": 0.6
    }
  ]
}